Addition, calculated barrier and reaction energy (electronic energies, gas phase; relative to the pair in contact; closed-shell steps only; machine-learned potential)

barrier, reaction energy in kcal/mol
O.[C-]#Cc1ccncc1 → OC=C=C1C=C[N-]C=C1: 30.2 ± 0.6, -2.1 ± 0.6
C=C/C=C\C(N)=O.C=[N+]([O-])[O-] → C=C/C=C\C(=O)[NH2+]CN([O-])[O-]: 48.4 ± 2.1, +43.8 ± 2.2
CC(Br)c1cc[nH+]cc1.N → C[C@@H](Br)C1=CC=[NH+]C[C@@H]1N: 64.7 ± 0.7, +22.6 ± 0.7
CC(C)(C)CC=[NH2+].N → CC(C)(C)CCN[NH3+]: 85.7 ± 0.6, +41.0 ± 0.6